Calculated relative energies of isomers, kJ/mol (electronic energies, gas phase; best shapes found; machine-learned potential, ±1.9 kJ/mol)

isomer,energy
CC(/C=C/P)=N/O,0
C/C(=C\C=P)NO,39
C/C(=C/C=P)NO,43
C=C(NO)C1CP1,55
C=C(/C=C/P)NO,62
C=C(CC=P)NO,75
O/N=C1\CC1CP,112

---

isomer,energy
O=C(Cl)C1CP1,0
O=C1PCC1Cl,36
OC1=PCC1Cl,54
O=CC1(Cl)CP1,56
C=PC(=O)CCl,69
O=CP1CC1Cl,71
O=C1PC1CCl,106